Calculated reaction energies (gas phase, no zero-point energy; reactants and products apart; closed-shell steps only; machine-learned potential)

From CSC[C@@H]1C[C@@]1(N)F
* CSCC1CC1=N.F, reaction energy 25.3 ± 0.6 kcal/mol

From C/C(=C/O)CS.C=C(C)C(=O)Cl
* CC(C=O)(CS)C(C)(C)C(=O)Cl, reaction energy -24.0 ± 0.8 kcal/mol

From O=C=C(P)C1(O)CNC1=O
* NCC1(O)C(=O)PC1=C=O, reaction energy 6.3 ± 0.7 kcal/mol
* C=C(O)C(P)=C=O.N=C=O, reaction energy 2.1 ± 0.7 kcal/mol
* O=CC(=P)C1(O)CNC1=O, reaction energy 1.6 ± 0.7 kcal/mol
* O=C1P[C@@H]1[C@@]1(O)CNC1=O, reaction energy 11.3 ± 0.7 kcal/mol
* O=C1CNC1=O.O=C=CP, reaction energy 17.8 ± 0.7 kcal/mol
* O.O=C=C(P)C1=CNC1=O, reaction energy 26.7 ± 0.7 kcal/mol
* O=C=C(P)C1(O)CN1C=O, reaction energy 17.5 ± 0.7 kcal/mol

From C=C1C(C)=NC=CN1N=S
* Cc1nccnc1CN=S, reaction energy -20.2 ± 2.1 kcal/mol
* C=C1C2CN2C=CN1N=S, reaction energy 27.2 ± 0.7 kcal/mol

From CNN=C=N.O=C=C1CSN1
* CNN1C(=N)C2(CSN2)C1=O, reaction energy -52.6 ± 0.8 kcal/mol
* CNN=C=[NH+]C(=O)C(=N)C[S-], reaction energy -13.3 ± 0.8 kcal/mol
* C/N=N\C(=N)C(=O)C1CSN1, reaction energy -34.3 ± 0.8 kcal/mol

From CN(O)B(O)C=N
* CN1OC(N)B1O, reaction energy 13.0 ± 0.5 kcal/mol
* C=NB(O)C=N.O, reaction energy -13.8 ± 0.5 kcal/mol
* C=[NH+]B([O-])C=N.O, reaction energy 0.4 ± 0.5 kcal/mol
* CN(C=N)B(O)O, reaction energy -84.2 ± 0.5 kcal/mol

From N[C@@]1(O)COC[C@@H]1P
* N.O=C1COCC1P, reaction energy 7.8 ± 0.6 kcal/mol
* NC(=O)COCC=[PH3], reaction energy 35.2 ± 0.6 kcal/mol
* N=C1COCC1P.O, reaction energy 13.2 ± 0.6 kcal/mol
* NC1=CCOC1.OP, reaction energy 14.1 ± 0.6 kcal/mol
* NC(=O)COCCP, reaction energy -9.2 ± 0.6 kcal/mol
* C=C(P)C(N)(O)CO, reaction energy 8.0 ± 0.6 kcal/mol

From C=C=C1C(Cl)=CC1C=N
* C=C=C=C(Cl)/C=C/C=N, reaction energy -3.9 ± 0.6 kcal/mol
* C=C=C=C(Cl)/C=C\C=N, reaction energy 0.5 ± 0.6 kcal/mol
* C=C[C@@]12N=C[C@@H]1C=C2Cl, reaction energy 0.9 ± 0.7 kcal/mol
* C#N.C=C=C1C=CC1Cl, reaction energy 11.5 ± 0.6 kcal/mol
* C=C1N[C@H]2[C@H]3C(Cl)=C1[C@@H]23, reaction energy 25.4 ± 0.6 kcal/mol
* CC#C/C(Cl)=C\C=C=N, reaction energy -8.1 ± 0.6 kcal/mol